Computed barriers and reaction energies (gas phase, electronic energies; products apart; closed-shell steps only)

CCCO[CH2:1][CH2:2][Br:3] → CCCO[CH:1]=[CH2:2].[BrH:3] (loss of hydrogen bromide): broken C1–H4, C2–Br3; formed Br3–H4; Ea = 60.3 ± 0.5 kcal/mol, ΔE = 16.4 ± 0.5 kcal/mol

CCCO[CH2:1][CH2:2][Br:3] → CCCO[CH:1]([CH3:2])[Br:3] (rearrangement): broken C1–H4, C2–Br3; formed C1–Br3, C2–H4; Ea = 60.5 ± 0.5 kcal/mol, ΔE = -6.7 ± 0.5 kcal/mol

C[CH2:1][CH2:2][O:3]CCBr → BrCC[OH:3].C[CH:1]=[CH2:2] (loss of propene): broken C1–H4, C2–O3; formed O3–H4; Ea = 71.9 ± 0.5 kcal/mol, ΔE = 14.9 ± 0.5 kcal/mol

BrCCO[CH2:3][CH2:2][CH3:1] → BrCCO[CH3:3].[CH2:1]=[CH2:2] (loss of ethylene): broken C1–H4, C2–C3; formed C3–H4; Ea = 89.6 ± 2.1 kcal/mol, ΔE = 28.6 ± 0.5 kcal/mol


CS(=O)(=O)C/[CH:1]=[NH+]/[BH3-:2] → CS(=O)(=O)C[CH2:1]N[BH2:2] ([1,3] hydrogen shift): broken B2–H3; formed C1–H3; Ea = 29.4 ± 0.6 kcal/mol, ΔE = -33.2 ± 0.6 kcal/mol

CS(=O)(=O)C/[CH:1]=[NH+:2]/[BH3-:3] → CS(=O)(=O)C[CH:1]1[NH2+:2][BH2-:3]1 (rearrangement): broken B3–H4; formed C1–B3, N2–H4; Ea = 53.8 ± 0.6 kcal/mol, ΔE = -11.4 ± 0.6 kcal/mol

[BH3-]/[NH+:1]=C/C[S:2](C)(=O)=[O:3] → [BH3-][N+:1]1=CC[S:2]1(C)(=O)[OH:3] (rearrangement): broken N1–H4; formed N1–S2, O3–H4; Ea = 55.3 ± 0.6 kcal/mol, ΔE = 49.3 ± 0.6 kcal/mol

[BH3-]/[NH+]=C/CS(=O)([CH3:1])=[O:2] → [BH3-]/[NH+]=C/CS(=O)(=[CH2:1])[OH:2] ([1,3] hydrogen shift): broken C1–H3; formed O2–H3; Ea = 66.2 ± 0.6 kcal/mol, ΔE = 46.0 ± 0.6 kcal/mol

C[S:3](=O)(=O)[CH2:2]/[CH:1]=[NH+]/[BH3-:4] → C[S:3](=O)(=O)[C:1](N[BH2:4])=[CH2:2].[H:5][H:6] (loss of hydrogen): broken C1–H5, C2–S3, B4–H6; formed C1–S3, H5–H6; Ea = 89.2 ± 0.6 kcal/mol, ΔE = 3.1 ± 0.6 kcal/mol

[BH3-]/[NH+:3]=[CH:1]/[CH2:2]S(C)(=O)=O → CS(=O)(=O)[CH3:2].[BH3-][N+:3]#[CH:1] (fragmentation): broken C1–C2, N3–H4; formed C2–H4; Ea = 114.2 ± 0.6 kcal/mol, ΔE = 21.0 ± 0.6 kcal/mol


C/C=C(/P)[P:1]1[O:2][N:3](C)[CH:4]1CC → C/C=C(/P)[P:1]([O-:2])/[N+:3](C)=[CH:4]\CC (rearrangement): broken P1–C4, O2–N3; formed P1–N3; Ea = 29.4 ± 2.1 kcal/mol, ΔE = -40.8 ± 0.8 kcal/mol

CC[CH:3]1N(C)O[P:2]1/C(P)=C\[CH3:1] → CC[CH2:3]N(C)O/[P:2]=C(\P)C=[CH2:1] (rearrangement): broken C1–H4, P2–C3; formed C3–H4; Ea = 70.4 ± 0.8 kcal/mol, ΔE = -0.3 ± 0.8 kcal/mol